Loss of methylamine: 8 computed examples (electronic energies, gas phase; products apart; closed-shell steps only; from a machine-learned potential, ±0.6 kcal/mol)

(barrier, reaction energy; kcal/mol)
CNC(O)C(=C=S)C=O | CN.O=CC(=C=S)C=O | 38 | 14
CCC#CSNC | CC=C=C=S.CN | 52 | 12
CN[C@@](C)(N)[C@@](C)(Br)CN | CC(=N)C(C)(Br)CN.CN | 54 | 12
CNC(C)CP(O)OC | C/C=C/P(O)OC.CN | 64 | 23
CN(N)COCN | CN.CN(N)C=O | 67 | -6
CN[C@@](C)(N)[C@@](C)(Br)CN | C=C(N)C(C)(Br)CN.CN | 72 | 17
CNC(C)CP(O)OC | C=CCP(O)OC.CN | 74 | 24
CNNC(C)C(C)C | CC(=N)C(C)C.CN | 74 | -11